Loss of methanol, calculated barrier and reaction energy (electronic energies, gas phase; products apart; closed-shell steps only; from a machine-learned potential)

barrier, reaction energy in eV
CC[C@@H](NN)[C@@H](C)OC>>C=CC(CC)NN.CO  2.97 ± 0.03  0.89 ± 0.03
CC[C@@H](NN)[C@@H](C)OC>>C/C=C(\CC)NN.CO  3.29 ± 0.03  0.65 ± 0.03
CO/C(N)=C/CN>>CO.N=C=CCN  2.76 ± 0.02  1.31 ± 0.02
CC(=O)C[C@@H]1C(=O)N[C@H]1CO>>CC(=O)CC1C=NC1=O.CO  4.29 ± 0.09  1.81 ± 0.03
COC(=N)C(N)CO>>CO.COC(=N)C=N  4.77 ± 0.02  1.05 ± 0.02
CO[C@@]1(C)C(C#[S+])=[BH-]C[Si@@H]1C>>C=C1C(C#[S+])=[BH-]C[SiH]1C.CO  2.89 ± 0.03  0.59 ± 0.03
C=C(C)[C@@H]1C(=O)N[C@H]1OC>>C=C(C)C1C=NC1=O.CO  2.63 ± 0.03  1.40 ± 0.03
CCOC(C)(NC)OC>>CCO/C(C)=N/C.CO  2.15 ± 0.03  0.36 ± 0.03
CO[C@@H]1NC(=O)[C@H]1c1cccs1>>CO.O=C1N=CC1c1cccs1  2.73 ± 0.04  1.45 ± 0.04
C[C@H](O)[C@@H](C)SC(=O)CO>>CO.C[C@@H]1OC(=O)S[C@@H]1C  3.49 ± 0.03  0.12 ± 0.03
CO[C@@H]1NC(=O)[C@H]1P(C)C>>CO.CP(C)C1C=NC1=O  2.67 ± 0.03  1.40 ± 0.03
C=C[C@@](O)(CC)[C@](C)(F)OC>>C=CC(O)(CC)C(=C)F.CO  3.47 ± 0.03  1.21 ± 0.03